Easiest reactions found, calculated (gas phase, no zero-point energy; products apart; machine-learned potential, ±0.7 kcal/mol)

# CCCC(S)(/C=N/C)NO

| product | barrier (kcal/mol) | reaction energy (kcal/mol) | kind |
|---|---|---|---|
| CCCC([S-])(/C=N/C)[NH2+]O | 26.4 | 7.7 | [1,3] hydrogen shift |
| CCCC(/C=N/C)=N\O.S | 40.0 | 1.6 | loss of hydrogen sulfide |
| CCCC(/C=N/C)=N/O.S | 44.4 | 4.2 | loss of hydrogen sulfide |
| CCCC(O)(/C=N/C)NS | 51.6 | -31.3 |  |
| C/N=C/O.CCCC(=N)S | 64.1 | -30.0 |  |